Computed activation energies (electronic energies, gas phase; relative to separate molecules; from a machine-learned potential, ±0.5 kcal/mol)

reaction, barrier (kcal/mol)
CC#CC#N.CO>>CO/C(C)=C/C#N,39.7
CC#CC#N.CO>>C/C=C(\C#N)OC,49.9
CC#CC#N.CO>>CC#CC(=N)OC,53.8
CC#CC#N.CO>>CC#C/C(O)=N/C,81.1
CC#CC#N.CO>>CC(=C=C=N)CO,93.1